Substituent effects on [R]C(C)=C=O with hydrogen chloride, computed (gas phase, no zero-point energy; reactants and products apart; lowest routes found; machine-learned potential)

R = bromo: CC(Br)=C=O.Cl → CC(Cl)Br.[C-]#[O+]

| R | barrier (kcal/mol) | reaction energy (kcal/mol) |
|---|---|---|
| methoxy | 17.3 ± 0.5 | -32.1 ± 0.5 |
| 2-oxopropyl | 31.7 ± 0.6 | -19.5 ± 0.6 |
| trifluoromethoxy | 35.3 ± 0.7 | -28.3 ± 0.7 |
| cyanomethyl | 36.1 ± 0.7 | -20.9 ± 0.6 |
| H | 36.4 ± 0.4 | -18.2 ± 0.3 |
| bromo | 39.9 ± 0.5 | -21.4 ± 0.4 |